Easiest reactions found, calculated (gas phase, no zero-point energy; products apart; closed-shell steps only; machine-learned potential)

Start: C/N=C(/C)c1ccncc1

| product | barrier (kJ/mol) | reaction energy (kJ/mol) | kind |
|---|---|---|---|
| C=N/C(C)=C1/C=CN=CC1 | 216 ± 3 | +115 ± 3 | [1,5] hydrogen shift |
| C=C(NC)c1ccncc1 | 273 ± 3 | +1 ± 3 | [1,3] hydrogen shift |
| C=[NH+][C-](C)c1ccncc1 | 297 ± 3 | +96 ± 3 | [1,2] hydrogen shift |
| C=N[C@@]1(C)C2=CC=NC[C@H]21 | 359 ± 3 | +264 ± 3 |  |
| C/N=C(/C)C1=C=CN=CC1 | 481 ± 3 | +308 ± 3 |  |

Start: C/N=C(/O)CC(C)=O

| product | barrier (kJ/mol) | reaction energy (kJ/mol) | kind |
|---|---|---|---|
| CNC(=O)CC(C)=O | 137 ± 2 | -67 ± 2 | [1,3] hydrogen shift |

Start: CC/C(COC(F)(F)F)=N/C

| product | barrier (kJ/mol) | reaction energy (kJ/mol) | kind |
|---|---|---|---|
| C=NC(=C)CC.OC(F)(F)F | 289 ± 3 | +48 ± 3 |  |

Start: CCC/C=N\C

| product | barrier (kJ/mol) | reaction energy (kJ/mol) | kind |
|---|---|---|---|
| C=C.C=CNC | 266 ± 2 | +109 ± 2 | loss of ethylene |
| C=CN=C.CC | 336 ± 9 | +86 ± 2 | loss of ethane |
| CCC[C]NC | 337 ± 2 | +127 ± 2 | [1,2] hydrogen shift |
| C=CC.C=NC | 341 ± 9 | +103 ± 2 | loss of propene |
| CC/C=C/NC | 393 ± 2 | 0 ± 2 | [1,3] hydrogen shift |

Start: C/N=C(\CNC(C)=O)C(C)=O

| product | barrier (kJ/mol) | reaction energy (kJ/mol) | kind |
|---|---|---|---|
| C/N=C(\C/N=C(\C)O)C(C)=O | 198 ± 3 | +61 ± 3 | [1,3] hydrogen shift |
| C=N[C@@]1(C(C)=O)CN[C@H](C)O1 | 259 ± 3 | +90 ± 3 |  |
| C=NC(C)=O.CN=C=C(C)O | 292 ± 3 | +264 ± 3 |  |
| C=C(O)/C(CNC(C)=O)=N/C | 299 ± 3 | +57 ± 3 | [1,3] hydrogen shift |
| C.C/N=C(\CN=C=O)C(C)=O | 373 ± 3 | +86 ± 3 | loss of methane |

Start: C/N=C(\CCF)C(C)C

| product | barrier (kJ/mol) | reaction energy (kJ/mol) | kind |
|---|---|---|---|
| CNC(CCF)=C(C)C | 287 ± 3 | +16 ± 3 | [1,3] hydrogen shift |
| C=NC(=C)C(C)C.CF | 355 ± 3 | +105 ± 3 | loss of fluoromethane |

Start: CCC/C(Cc1ccccc1)=N/C

| product | barrier (kJ/mol) | reaction energy (kJ/mol) | kind |
|---|---|---|---|
| C=N[C@@]1(CCC)C[C@]12C=CC=CC2 | 251 ± 4 | +183 ± 4 |  |

Start: C/N=C\CC1CO1

| product | barrier (kJ/mol) | reaction energy (kJ/mol) | kind |
|---|---|---|---|
| C/N=C\CC(C)=O | 260 ± 9 | -120 ± 2 |  |

Start: C/N=C(/CCC(=O)O)C(C)C

| product | barrier (kJ/mol) | reaction energy (kJ/mol) | kind |
|---|---|---|---|
| CN/C(=C/CC(=O)O)C(C)C | 277 ± 3 | +14 ± 3 | [1,3] hydrogen shift |
| C/N=C(/CC=C(O)O)C(C)C | 340 ± 3 | +93 ± 3 | [1,3] hydrogen shift |
| C/N=C(/CC=C=O)C(C)C.O | 348 ± 3 | +167 ± 3 | loss of water |
| C=C/C(=N/C)C(C)C.O[C]O | 362 ± 3 | +309 ± 3 |  |

Start: C/N=C/CCF

| product | barrier (kJ/mol) | reaction energy (kJ/mol) | kind |
|---|---|---|---|
| C=C/C=N/C.F | 252 ± 2 | +40 ± 2 | loss of hydrogen fluoride |
| CN/C=C\CF | 270 ± 2 | +17 ± 2 | [1,3] hydrogen shift |
| [CH2-]/[NH+]=C/CCF | 312 ± 2 | +143 ± 2 | [1,2] hydrogen shift |
| CN[C@@H]1C[C@H]1F | 341 ± 2 | +67 ± 2 |  |
| CN1CCC1F | 346 ± 2 | +27 ± 2 |  |
| C/N=C/F.C=C | 350 ± 2 | +88 ± 2 | loss of ethylene |

Start: C=C/C(C)=N\C

| product | barrier (kJ/mol) | reaction energy (kJ/mol) | kind |
|---|---|---|---|
| C=N/C(C)=C\C | 154 ± 2 | -2 ± 2 | [1,5] hydrogen shift |
| CC1=CCN1C | 248 ± 2 | +69 ± 2 | ring closure (ring of 4) |
| C=NC1(C)CC1 | 260 ± 9 | +46 ± 2 |  |
| C=CC(=C)NC | 266 ± 2 | +6 ± 2 | [1,3] hydrogen shift |
| C=N/C(C)=C/C | 275 ± 9 | +4 ± 2 | [1,5] hydrogen shift |
| C=C[C-](C)[NH+]=C | 299 ± 2 | +100 ± 2 | [1,2] hydrogen shift |

Start: C/N=C(/CCN)SC

| product | barrier (kJ/mol) | reaction energy (kJ/mol) | kind |
|---|---|---|---|
| C=C(NC)SC.C=N | 191 ± 2 | +124 ± 2 |  |
| CNC1(SC)CCN1 | 251 ± 2 | +58 ± 2 |  |
| CN/C(=C\CN)SC | 271 ± 2 | +34 ± 2 | [1,3] hydrogen shift |
| C.C=NC(=S)CCN | 297 ± 2 | +75 ± 2 | loss of methane |
| C/N=C/CCN.C=S | 301 ± 2 | +136 ± 2 |  |
| C/N=C(\S)CCNC | 306 ± 2 | +19 ± 2 |  |